Isomers by computed energy, kcal/mol (electronic energies, gas phase; best shapes found; ±0.6 kcal/mol)

| isomer | energy |
|---|---|
| CC1=C(CF)SCC1 | 0.0 |
| C=C(CC)C(=S)CF | 16.9 |
| C=C/C(C)=C(\S)CF | 17.3 |
| CC1(C(=S)CF)CC1 | 23.2 |
| CC1(CCF)CC1=S | 32.3 |